[1,6] hydrogen shift, calculated reaction energy (gas phase, electronic energies; closed-shell steps only; machine-learned potential)

(reaction energy; kcal/mol)
C=C=C(NN)S/N=C(/C)O → C=C/C(=[NH+]/N)S/N=C(/C)[O-]: -15.2 ± 0.7
N=C=NCC(=N)NS → N#C[N-]C/C(N)=[NH+]/S: +16.6 ± 0.6
C/C(O)=[O+]/CC=O → C=C(O)OCC=[OH+]: +34.5 ± 0.3
CCC1=C=NC=C(O)C1S → CCC1[C]N=CC(O)=C1S: +8.9 ± 2.1
C=C(/C=C(/C)N)C/N=C\C → C=C[N-]C/C(C)=C/C(C)=[NH2+]: +49.3 ± 2.1
CCC(=N)C#CC#N → C/C=C(/[NH-])C#CC#[NH+]: +71.2 ± 2.2